Computed reactant, transition state and product (electronic energies, gas phase; ±1.5 kJ/mol)

CCCC#CC(C)O → C=C.C=C=CC(C)O (loss of ethylene)

Start (Å)
C -2.009 -1.223 -1.058
C -0.770 -1.431 -1.916
C 0.491 -1.666 -1.081
C 0.820 -0.523 -0.230
C 1.044 0.443 0.460
C 1.321 1.619 1.294
C 0.251 1.828 2.347
O 1.368 2.811 0.516
H -1.881 -0.362 -0.402
H -2.890 -1.051 -1.675
H -2.201 -2.096 -0.433
H -0.611 -0.563 -2.555
H -0.910 -2.292 -2.572
H 0.353 -2.547 -0.449
H 1.337 -1.877 -1.737
H 2.286 1.469 1.788
H 0.480 2.723 2.923
H -0.716 1.955 1.865
H 0.207 0.972 3.015
H 1.926 2.643 -0.248

Saddle point (Å), 250 kJ/mol above the start
C -1.594 -0.732 -0.892
C -0.837 -1.611 -1.675
C 1.178 -1.498 -1.396
C 1.328 -0.517 -0.450
C 0.631 0.290 0.250
C 0.797 1.395 1.239
C -0.333 1.431 2.246
O 0.792 2.662 0.585
H -0.520 0.022 -0.124
H -2.023 0.152 -1.347
H -2.107 -1.109 -0.017
H -0.769 -1.406 -2.734
H -0.870 -2.661 -1.421
H 1.388 -2.518 -1.097
H 1.503 -1.270 -2.405
H 1.749 1.252 1.756
H -0.186 2.261 2.934
H -1.281 1.571 1.728
H -0.372 0.501 2.810
H 1.423 2.616 -0.136

Product (Å), 106 kJ/mol from the start
C -2.834 -0.874 -1.296
C -1.905 -1.596 -1.916
C 2.048 -1.516 -0.916
C 1.295 -0.564 -0.428
C 0.553 0.381 0.088
C 1.063 1.376 1.096
C 0.255 1.337 2.375
O 0.944 2.703 0.588
H -0.484 0.471 -0.215
H -3.202 0.053 -1.713
H -3.252 -1.186 -0.348
H -1.482 -1.281 -2.860
H -1.532 -2.519 -1.496
H 2.110 -2.480 -0.429
H 2.628 -1.366 -1.816
H 2.111 1.152 1.313
H 0.616 2.097 3.065
H -0.793 1.539 2.154
H 0.336 0.360 2.845
H 1.424 2.743 -0.242

Changing bonds at start, saddle and product (Å; atoms numbered as listed): C1–H9 1.09, 1.52, 2.92; C2–C3 1.53, 2.04, 4.08; C5–H9 3.15, 1.24, 1.08